Lowest calculated barriers found (gas phase, no zero-point energy; relative to the pair in contact; products in contact; from a machine-learned potential)

reaction, barrier, reaction energy (kcal/mol)
CC(=O)OC=C=O.O=[N+]=O -> O=C1CC(O[N+](=O)[O-])C=[O+]1 | 35.1 ± 2.2 | -21.5 ± 2.1
O=C=CC=O.O=[N+]=O -> O=C=CC#[O+].O=NO | 33.9 ± 0.6 | -22.4 ± 0.6
O=C=CB(O)O.O=[N+]=O -> O=NO.[O+]#CC1OB1O | 42.9 ± 2.1 | -1.2 ± 2.1
O=C=CB(O)O.O=[N+]=O -> O=C=CB(O)O[N+](=O)O | 43.3 ± 2.1 | 0.2 ± 2.1
O=C=CB(O)O.O=[N+]=O -> C#CO[N+](=O)OB(O)O | 48.9 ± 2.1 | 31.9 ± 2.1